C#CCC=C with 6 partners: lowest computed barriers found (electronic energies, gas phase; relative to separate molecules; machine-learned potential, ±0.5 kcal/mol)

barrier and reaction energy in kcal/mol
formonitrile oxide → C#CCC1C=NOC1   13   -45
cyclopentadiene → C#CC[C@H]1C[C@@H]2C=C[C@H]1C2   20   -29
1-methoxybutadiene → C#CC[C@H]1CC=C[C@@H](OC)C1   27   -42
dimethylamine → [CH-]=C(CC=C)[NH+](C)C   31   26
formic acid → C=CCC(=C)OC=O   31   -27
ethanol → C=CCC(=C)OCC   47   -35